Calculated reactions (electronic energies, gas phase; products apart; from a machine-learned potential)

C[C:1]1(C#C[OH:2])C[O:3]1 → C[C:1](=C=C=[O:2])C[OH:3] (rearrangement): broken C1–O3, O2–H4; formed O3–H4; ΔE -1.33 ± 0.01 eV   barrier 1.79 ± 0.01 eV

C[C:1]1(C#CO)[CH2:2][O:3]1 → C[CH:1](C#CO)[CH:2]=[O:3] (rearrangement): broken C1–O3, C2–H4; formed C1–H4; ΔE -0.86 ± 0.01 eV   barrier 2.14 ± 0.09 eV

C[C:1]1(C#[C:2]O)C[O:3]1 → C[C:1]1=C=[C:2](O)[O:3]C1 ([1,3] shift of a group): broken C1–O3; formed C2–O3; ΔE -0.78 ± 0.01 eV   barrier 2.19 ± 0.01 eV

OC#C[C:2]1([CH3:1])C[O:3]1 → OC#C[C:2](C[OH:3])=[CH2:1] (rearrangement): broken C1–H4, C2–O3; formed O3–H4; ΔE -0.47 ± 0.01 eV   barrier 2.48 ± 0.01 eV

CC1([C:1]#C[OH:2])CO1 → CC1([CH:1]=C=[O:2])CO1 (rearrangement): broken O2–H3; formed C1–H3; ΔE -1.37 ± 0.01 eV   barrier 2.64 ± 0.01 eV

C[C:1]1(C#[C:2]O)[CH2:3][O:4]1 → C[C:1](=C=[CH:2]O)[CH:3]=[O:4] (rearrangement): broken C1–O4, C3–H5; formed C2–H5; ΔE -1.43 ± 0.01 eV   barrier 3.02 ± 0.01 eV

---

CC/C(C)=C(\CC)CC([OH:1])=[S:2] → CC/C(C)=C(\CC)CC(=[O:1])[SH:2] ([1,3] hydrogen shift): broken O1–H3; formed S2–H3; ΔE -0.07 ± 0.03 eV   barrier 1.27 ± 0.03 eV

CC/C([CH3:1])=[C:2](\CC)CC([OH:3])=[S:4] → CCC(=[CH2:1])[CH:2](CC)CC(=[O:3])[SH:4] (rearrangement): broken C1–H5, O3–H6; formed C2–H6, S4–H5; ΔE -0.01 ± 0.03 eV   barrier 2.34 ± 0.03 eV

CC/C(C)=C(\CC)[CH2:1]C(O)=[S:2] → CC/C(C)=C(CC)/[CH:1]=C(\O)[SH:2] ([1,3] hydrogen shift): broken C1–H3; formed S2–H3; ΔE +0.57 ± 0.03 eV   barrier 2.62 ± 0.03 eV

CC/[C:1](C)=[C:2](\CC)[CH2:3]C(O)=[S:4] → CC[C@:1]1(C)[C@H:2](CC)[CH:3]=C(O)[S:4]1 (rearrangement): broken C3–H5; formed C1–S4, C2–H5; ΔE -0.12 ± 0.03 eV   barrier 3.04 ± 0.03 eV

C/C(=C(\CC(O)=S)[CH2:2][CH3:3])[CH2:1]C → C/C(C(CC(O)=S)=[CH2:2])=[CH:1]\C.[CH4:3] (loss of methane): broken C1–H4, C2–C3; formed C3–H4; ΔE +0.75 ± 0.03 eV   barrier 3.54 ± 0.03 eV

---

CO[SiH2:1][S:2][C:3]1(F)C(=O)[O:4]1 → CO[SiH2:1][O:4]C(=O)[C:3](F)=[S:2] (rearrangement): broken Si1–S2, C3–O4; formed Si1–O4; ΔE -1.59 ± 0.03 eV   barrier 0.33 ± 0.03 eV

CO[SiH2]S[C:1]1(F)[O:2][C:3]1=O → CO[SiH2]S[C:1](F)=[O:2].[O+]#[C-:3] (retro-[2+1] cycloaddition): broken C1–C3, O2–C3; ΔE -1.47 ± 0.03 eV   barrier 0.62 ± 0.03 eV

---

C[CH:1]1OC[N:2](C(F)=[C:3]=S)[O:4]1 → C[C:1](OC/[N:2]=C(/F)[CH:3]=S)=[O:4] (rearrangement): broken C1–H5, N2–O4; formed C3–H5; ΔE -2.95 ± 0.03 eV   barrier 0.86 ± 0.03 eV

CC1OC[N:1](C(F)=[C:2]=S)[O:3]1 → CC1OC[N:1]=C(F)[C:2](=S)[O:3]1 ([1,3] shift of a group): broken N1–O3; formed C2–O3; ΔE -2.64 ± 0.03 eV   barrier 1.04 ± 0.09 eV

CC1OC[N:1](C(F)=C=S)[O:2]1 → CC(OC/[N:1]=C(\F)C#[S+])[O-:2] (ring opening): broken N1–O2; ΔE +0.97 ± 0.09 eV   barrier 1.06 ± 0.09 eV

CC1OC[N:1](C(F)=C=S)[O:2]1 → CC(OC/[N:1]=C(/F)C#[S+])[O-:2] (ring opening): broken N1–O2; ΔE +1.08 ± 0.09 eV   barrier 1.09 ± 0.09 eV